Loss of nitrogen: 6 computed examples (gas phase, electronic energies; products apart; closed-shell steps only; machine-learned potential)

reaction energy, barrier in kJ/mol
C[C@H]1C[C@@](C)(N=N)C1=S | CC1=C(S)C(C)C1.N#N | -197 ± 3 | 24 ± 3
NC1CN=NC1=C=S | N#N.NC1CC1=C=S | -86 ± 2 | 156 ± 9
C#C[C@]1(CC)N=NC[C@@H]1OC | C#C[C@]1(CC)C[C@@H]1OC.N#N | -125 ± 3 | 183 ± 9
C=C(C)C(C)(/C=N/C)N=N | C/N=C/C(C)=C(C)C.N#N | -243 ± 3 | 40 ± 3
C[C@H]1C[C@@](C)(N=N)C1=S | C[C@H]1C[C@]2(C)S[C@H]12.N#N | -205 ± 3 | 126 ± 3
C[C@H]1CCC[C@@](Br)(N=N)O1 | CCCCCC(=O)Br.N#N | -232 ± 3 | 262 ± 3